Isomers, calculated energies in eV (electronic energies, gas phase; best shapes found; ±0.02 eV)

| isomer | energy |
|---|---|
| O=C([SiH3])O/C=C/Cl | 0.00 |
| [SiH3]C1(Cl)OC=CO1 | 0.41 |
| O=C[C@]1([SiH3])O[C@@H]1Cl | 0.79 |
| O=C([SiH3])[C@H]1O[C@@H]1Cl | 0.89 |
| [SiH3][C@H]1O[C]O[C@@H]1Cl | 1.25 |
| [SiH3][C@@]12O[C@H](Cl)[C@@H]1O2 | 1.66 |
| O[C@@H]1C(=[SiH2])O[C@@H]1Cl | 1.79 |

---

| isomer | energy |
|---|---|
| CCC1(N)COS1=O | 0.00 |
| CCC1(N)COSO1 | 0.19 |
| C/C=C(/N)COSO | 0.53 |